Easiest reactions found, calculated (electronic energies, gas phase; products apart; machine-learned potential, ±0.8 kcal/mol)

# COC(=O)C/C=C\S(C)(=O)=O

| product | barrier (kcal/mol) | reaction energy (kcal/mol) | kind |
|---|---|---|---|
| COC(=O)/C=C\C=S(C)(=O)O | 40 | +35 | [1,5] hydrogen shift |
| COC(=O)/C=C/C=S(C)(=O)O | 42 | +35 | [1,5] hydrogen shift |
| C=S(=O)(O)/C=C\CC(=O)OC | 64 | +47 | [1,3] hydrogen shift |
| C=CC=S(C)(=O)OC(=O)OC | 72 | +45 | [1,5] shift of a group |
| CO[C@H]1C=C[C@H](S(C)(=O)=O)O1 | 89 | +17 |  |

* * *

# CN=C=C(C)C(=S)C(=N)Cl

| product | barrier (kcal/mol) | reaction energy (kcal/mol) | kind |
|---|---|---|---|
| CN=C=C(C)C(=S)C#N.Cl | 31 | +2 | loss of hydrogen chloride |
| C/N=C1\N=C(Cl)C(=S)C1C | 55 | -22 |  |
| C/N=C/C1=C(C(=N)Cl)SC1 | 69 | -6 |  |